Calculated start, saddle point and product (gas phase, no zero-point energy; ±0.7 kcal/mol)

C[BH2-][S+]=C=NCCC(=O)O → CBS/C=N/CCC(=O)O ([1,3] hydrogen shift)

Start (Å)
C -0.40 -1.98 -1.08
N 0.02 -1.80 0.28
C 0.75 -1.26 1.03
S 1.64 -0.49 2.12
C -0.57 -0.64 -1.77
C 0.75 0.05 -1.98
O 1.83 -0.45 -1.77
O 0.59 1.29 -2.45
H -1.34 -2.52 -1.07
H 0.35 -2.58 -1.58
H -1.03 -0.79 -2.75
H -1.22 0.02 -1.20
H 1.47 1.68 -2.53
C -0.96 1.13 2.40
B 0.49 1.42 1.83
H -1.50 0.34 1.87
H -1.55 2.04 2.29
H -0.96 0.88 3.46
H 1.24 2.08 2.48
H 0.61 1.51 0.63

Saddle point (Å), 15.0 kcal/mol above the start
C -0.14 -1.73 -1.26
N 0.42 -1.89 0.06
C 0.61 -1.17 1.02
S 1.13 -0.94 2.56
C -0.33 -0.31 -1.74
C 0.97 0.40 -1.97
O 2.06 -0.12 -1.98
O 0.79 1.72 -2.19
H -1.09 -2.26 -1.27
H 0.53 -2.25 -1.94
H -0.86 -0.33 -2.69
H -0.95 0.29 -1.07
H 1.67 2.10 -2.34
C -1.22 0.92 2.54
B 0.21 0.72 1.89
H -1.84 0.02 2.48
H -1.76 1.73 2.06
H -1.13 1.17 3.59
H 1.03 1.58 1.80
H 0.11 0.28 0.69

Product (Å), -24.4 kcal/mol from the start
C -0.02 -2.02 -1.66
N -0.20 -1.96 -0.22
C -0.30 -0.84 0.35
S -0.51 -0.78 2.11
C -0.06 -0.72 -2.45
C 1.15 0.14 -2.22
O 2.26 -0.27 -1.98
O 0.86 1.46 -2.33
H -0.79 -2.70 -2.04
H 0.94 -2.51 -1.84
H -0.07 -0.96 -3.51
H -0.97 -0.15 -2.25
H 1.70 1.93 -2.20
C -0.64 1.50 3.89
B -0.50 0.97 2.43
H -0.76 0.72 4.64
H -1.48 2.18 3.96
H 0.25 2.09 4.14
H -0.38 1.71 1.50
H -0.28 0.14 -0.12

Bond lengths, start to saddle to product (Å; atoms in order): B15–H20 1.20, 1.28, 2.69; C3–H20 2.80, 1.57, 1.09